Calculated barriers (gas phase, electronic energies)

C=C(C)SC(O)CC
* CC(C)=S.CCC=O, barrier 33.3 ± 0.6 kcal/mol
* C/C=C\O.CC(C)=S, barrier 47.8 ± 0.6 kcal/mol
* C=C(C)S.CCC=O, barrier 49.0 ± 0.6 kcal/mol
* CC[C@H]1OC[C@H](C)S1, barrier 69.6 ± 0.6 kcal/mol
* C=C(C)S/C=C/C.O, barrier 70.4 ± 0.6 kcal/mol

---

CN/N=C(\C)CC(=N)N
* CNNC1(C)CC(=N)N1, barrier 45.9 ± 0.6 kcal/mol
* CNN/C(C)=C\C(=N)N, barrier 59.5 ± 0.6 kcal/mol
* CN/N=C(\C)CC#N.N, barrier 66.5 ± 0.6 kcal/mol
* C.C=C(CC(=N)N)N=N, barrier 84.1 ± 0.6 kcal/mol
* C.C/N=N/[C]CC(=N)N, barrier 85.2 ± 0.6 kcal/mol
* CNN=C(C)C.N=C=N, barrier 98.0 ± 0.6 kcal/mol

---

C=C(CC)P(C)Br
* CC/C(CBr)=P/C, barrier 54.5 ± 2.1 kcal/mol
* CCC1=C[PH]1(C)Br, barrier 67.1 ± 0.5 kcal/mol
* CCC1(C)CP1Br, barrier 72.0 ± 0.6 kcal/mol
* CCC(CC)=PBr, barrier 77.3 ± 0.5 kcal/mol
* CP(Br)C1(C)CC1, barrier 79.2 ± 2.1 kcal/mol